Calculated reaction path (electronic energies, gas phase; from a machine-learned potential, ±1.3 kcal/mol)

C=NN(C)C(O)N=O → C=NN(C)C=O.N=O

Start (Å)
C 2.214 0.513 0.391
N 1.411 -0.368 -0.075
N 0.161 0.005 -0.457
C -0.357 1.313 -0.119
C -0.732 -1.115 -0.508
O -1.809 -0.900 -1.350
N -1.316 -1.310 0.867
O -0.824 -2.224 1.477
H 3.207 0.171 0.634
H 1.965 1.559 0.538
H 0.196 2.077 -0.664
H -0.286 1.519 0.953
H -1.395 1.362 -0.430
H -0.154 -1.991 -0.793
H -2.566 -0.657 -0.806

Saddle point (Å), 34.8 kcal/mol above the start
C 2.333 0.665 0.261
N 1.569 -0.260 -0.183
N 0.285 0.047 -0.502
C -0.283 1.348 -0.244
C -0.515 -1.054 -0.699
O -1.733 -0.910 -1.108
N -1.732 -1.532 1.018
O -1.994 -2.434 1.726
H 3.349 0.377 0.481
H 2.030 1.695 0.417
H 0.254 2.109 -0.807
H -0.232 1.587 0.821
H -1.316 1.328 -0.568
H 0.037 -1.976 -0.832
H -2.332 -1.037 -0.122

Product (Å), -3.8 kcal/mol from the start
C 2.736 0.543 -0.072
N 1.981 -0.354 -0.579
N 0.629 -0.204 -0.463
C 0.010 0.920 0.200
C -0.106 -1.216 -1.013
O -1.318 -1.268 -1.002
N -3.341 -0.228 0.844
O -3.879 -0.768 1.786
H 3.798 0.391 -0.186
H 2.381 1.424 0.452
H 0.305 1.853 -0.281
H 0.299 0.951 1.251
H -1.066 0.794 0.126
H 0.542 -1.974 -1.466
H -3.254 -0.913 0.061

Changing bonds at start, saddle and product (Å; atoms numbered as listed): C5-N7 1.51, 2.16, 3.86; O6-H15 0.96, 1.16, 2.24; N7-H15 2.19, 1.38, 1.04